Loss of ethylene, calculated (electronic energies, gas phase; products apart; closed-shell steps only)

(barrier, reaction energy; kcal/mol)
CCO/C(C)=C\S → C=C.CC(=O)CS: 44.7 ± 0.5, 7.1 ± 0.5
C=C1C(=O)C(C)(Cl)CN1CC → C=C.CC1=NCC(C)(Cl)C1=O: 53.4 ± 0.8, 16.9 ± 0.8
CCC1CC(C)=NC1=S → C=C.CC1=NC(S)=CC1: 54.6 ± 0.6, 33.2 ± 0.6
CCC1=NCC(=O)C1(C)CC → C=C.CCC1=NCC(O)=C1C: 59.2 ± 0.8, 33.9 ± 0.8
CCO[Si](C)(CCl)OC → C=C.CO[Si](C)(O)CCl: 68.5 ± 0.6, 15.2 ± 0.6
CCCC(F)(CC)C(N)=O → C=C.CCC(C)(F)C(N)=O: 103.4 ± 2.1, 25.7 ± 0.7